Substituent effects on [R]C=CNCC=C ([1,3] hydrogen shift), computed (gas phase, no zero-point energy; closed-shell steps only; lowest routes found; from a machine-learned potential, ±0.6 kcal/mol)

R = dimethylamino: C=CCN/C=C/N(C)C → C=CC/N=C/CN(C)C

barrier, kcal/mol
C=CCN/C=C/C(C)=O → C=CC/N=C/CC(C)=O: 61.5
C=CCN/C=C/OC(C)=O → C=CC/N=C/COC(C)=O: 61.7
C=CCN/C=C/B(O)O → C=CC/N=C/CB(O)O: 61.8
C=CCN/C=C/F → C=CC/N=C/CF: 62.1
C=CCN/C=C/c1ccco1 → C=CC/N=C/Cc1ccco1: 62.7
C=CCN/C=C/O → C=CC/N=C/CO: 62.7
C#C/C=C/NCC=C → C#CC/C=N/CC=C: 62.9
C=CCN/C=C/c1ccccc1 → C=CC/N=C/Cc1ccccc1: 63.2
C=CCN/C=C/C1CO1 → C=CC/N=C/CC1CO1: 63.4
C=CCN/C=C/OC → C=CC/N=C/COC: 63.4
C#CC/C=C/NCC=C → C#CCC/C=N/CC=C: 63.8
C=CCN/C=C/c1cccs1 → C=CC/N=C/Cc1cccs1: 63.9
C=CCN/C=C/[SiH3] → C=CC/N=C/C[SiH3]: 63.9
C=CCNC=C → C=CC/N=C/C: 63.9
C=CCN/C=C/CN → C=CC/N=C/CCN: 64.1
C=CCN/C=C/CC(C)=O → C=CC/N=C/CCC(C)=O: 64.8
C=CCN/C=C/N(C)C → C=CC/N=C/CN(C)C: 64.8
C=CCN/C=C/[Si](C)(C)C → C=CC/N=C/C[Si](C)(C)C: 64.9
C=CCN/C=C/CCl → C=CC/N=C/CCCl: 65.3
C=CCN/C=C/CC(=O)O → C=CC/N=C/CCC(=O)O: 65.3
C=C/C=C/NCC=C → C=CC/C=N/CC=C: 65.7
C=CCN/C=C/C → C=CC/N=C/CC: 65.9
C=CCN/C=C/C(C)(C)C → C=CC/N=C/CC(C)(C)C: 66.1
C=CCN/C=C/CC → C=CC/N=C/CCC: 66.1
C=CCN/C=C/CC#N → C=CC/N=C/CCC#N: 66.1
C=CCN/C=C/C(C)C → C=CC/N=C/CC(C)C: 66.3
C=CCN/C=C/CCO → C=CC/N=C/CCCO: 66.7